[1,2] shift of a group, calculated (gas phase, no zero-point energy; closed-shell steps only)

barrier, reaction energy in kcal/mol
- O=C(CCC(=O)[N+](=O)[O-])C1CO1 → O=NOC(=O)CCC(=O)C1CO1: 30.7 ± 0.8, -11.5 ± 0.8
- NC(=O)SC#COC1=CCO1 → NC(=O)[S+]=C=C([O-])C1=CCO1: 51.3 ± 2.2, -1.6 ± 0.8
- O=[N+]([O-])c1cccc(CCl)c1 → O=NOc1cccc(CCl)c1: 64.7 ± 0.8, 1.4 ± 0.8
- CSC(=O)CCC(=O)[N+](=O)[O-] → CSC(=O)CCC(=O)ON=O: 28.9 ± 0.8, -12.5 ± 0.8
- C#CC(=O)CCC(=O)[N+](=O)[O-] → C#CC(=O)CCC(=O)ON=O: 28.5 ± 0.8, -12.7 ± 0.8
- O=C(O)CCC(=O)[N+](=O)[O-] → O=NOC(=O)CCC(=O)O: 29.2 ± 0.7, -12.7 ± 0.7